Partners for N=CC(N)=O: lowest calculated barriers found (electronic energies, gas phase; relative to separate molecules; machine-learned potential)

- nitrone → CN1CNC(C(N)=O)O1 (barrier 20 ± 3 kJ/mol, reaction energy -101 ± 3 kJ/mol)
- ozone → NC(=O)C1NOOO1 (barrier 48 ± 4 kJ/mol, reaction energy -95 ± 4 kJ/mol)
- acetic acid → CC(=O)OC(N)C(N)=O (barrier 53 ± 3 kJ/mol, reaction energy -45 ± 3 kJ/mol)
- formonitrile oxide → N=CC(=N)O/C=N\O (barrier 56 ± 2 kJ/mol, reaction energy -45 ± 2 kJ/mol)
- cyclopentadiene → NC(=O)[C@H]1N[C@H]2C=C[C@@H]1C2 (barrier 76 ± 3 kJ/mol, reaction energy -77 ± 3 kJ/mol)
- isoprene → CC1=CCC(C(N)=O)NC1 (barrier 104 ± 3 kJ/mol, reaction energy -137 ± 3 kJ/mol)
- pyrrole → NC(=O)[C@H]1N[C@H]2C=C[C@@H]1N2 (barrier 111 ± 3 kJ/mol, reaction energy 21 ± 3 kJ/mol)
- hydrogen sulfide → NC(=O)C(N)S (barrier 114 ± 2 kJ/mol, reaction energy -62 ± 2 kJ/mol)
- methanethiol → CSC(N)C(N)=O (barrier 130 ± 2 kJ/mol, reaction energy -84 ± 2 kJ/mol)
- hydrogen fluoride → N=CC(N)(O)F (barrier 131 ± 2 kJ/mol, reaction energy 18 ± 2 kJ/mol)
- 2-methoxybutadiene → COC1=CCC(C(N)=O)NC1 (barrier 137 ± 3 kJ/mol, reaction energy -120 ± 3 kJ/mol)
- methylamine → CNC(N)C(N)=O (barrier 137 ± 2 kJ/mol, reaction energy -74 ± 2 kJ/mol)